Computed reactions, easiest found (gas phase, electronic energies; reactants and products apart; from a machine-learned potential, ±0.8 kcal/mol)

reactant: CC(F)(Cl)C=S.C[C@H]1C[Si@@H]1F
product: CC1(F)CS1.C[C@H]1C[Si@@]1(F)Cl
barrier: 35.7 kcal/mol
reaction energy: -39.6 kcal/mol